Calculated relative energies of isomers, kcal/mol (electronic energies, gas phase; best shapes found; machine-learned potential, ±0.6 kcal/mol)

| isomer | energy |
|---|---|
| CC/C=C(/C)[N+](=O)[O-] | 0 |
| CC/C=C(/C)ON=O | 0 |
| C/C=C/C(C)=[N+](/[O-])O | 5 |
| CCC1O[N+]([O-])=C1C | 15 |
| C/C(C1CC1)=[N+](\[O-])O | 18 |